Calculated relative energies of isomers, kJ/mol (gas phase, no zero-point energy; best shapes found; machine-learned potential, ±3 kJ/mol)

| isomer | energy |
|---|---|
| CC(=O)Oc1cnco1 | 0 |
| O=C1CC2(C=NCO2)O1 | 43 |
| C=C(O)Oc1cnco1 | 115 |